Easiest reactions found, calculated (gas phase, no zero-point energy; reactants and products apart; closed-shell steps only)

C/C(N)=C/Cl.CS/C(O)=N/N
→ C=C(N)[C@H](Cl)[C@@](O)(NN)SC: activation energy 42.5 ± 0.8 kcal/mol, energy change -0.9 ± 0.8 kcal/mol
→ CSC(=O)N(N)[C@H](Cl)[C@H](C)N: activation energy 43.6 ± 0.8 kcal/mol, energy change -23.7 ± 0.8 kcal/mol
→ CS[C@H](O)N(N)[C@@H](Cl)C(C)=N: activation energy 52.8 ± 0.8 kcal/mol, energy change 0.0 ± 0.8 kcal/mol
CS[C@H]1CC=C[C@H](C)C1
→ CC1C=CC=CC1.CS: activation energy 73.1 ± 0.6 kcal/mol, energy change 21.2 ± 0.6 kcal/mol
→ C.CSC1C=CC=CC1: activation energy 82.0 ± 0.6 kcal/mol, energy change 17.6 ± 0.6 kcal/mol
CC1=CC(O)C1
→ C=C(C)/C=C/O: activation energy 27.9 ± 0.3 kcal/mol, energy change -11.5 ± 0.2 kcal/mol
→ C=C(C)/C=C\O: activation energy 42.9 ± 0.3 kcal/mol, energy change -10.8 ± 0.2 kcal/mol
→ C=C(C)CC=O: activation energy 73.5 ± 0.2 kcal/mol, energy change -15.4 ± 0.2 kcal/mol
→ CC(C)=CC=O: activation energy 76.4 ± 0.2 kcal/mol, energy change -19.8 ± 0.2 kcal/mol
→ C[C@H]1C[C@@H]2O[C@H]12: activation energy 79.5 ± 0.3 kcal/mol, energy change 13.5 ± 0.2 kcal/mol
→ CC1=CC=C1.O: activation energy 80.9 ± 0.3 kcal/mol, energy change 49.1 ± 0.2 kcal/mol
C/C=C1\C=NC1.NC(O)C#CS
→ C[C@H](C(=C=S)[C@@H](N)O)[C@@H]1C=NC1: activation energy 16.4 ± 0.8 kcal/mol, energy change -39.8 ± 0.8 kcal/mol
→ CC[C@]1(C(=C=S)[C@@H](N)O)C=NC1: activation energy 16.7 ± 0.8 kcal/mol, energy change -41.0 ± 0.8 kcal/mol
C/N=C(/OCO)C(C)C
→ C=O.CNC(=O)C(C)C: activation energy 16.0 ± 0.6 kcal/mol, energy change 3.0 ± 0.6 kcal/mol
→ C/N=C(/O)C(C)C.C=O: activation energy 58.1 ± 0.6 kcal/mol, energy change 17.4 ± 0.6 kcal/mol
CNC1CSN1.F/N=C1\CC1=S
→ C=C1SC(NC)CSN/C1=N\F: activation energy 23.6 ± 0.8 kcal/mol, energy change -79.8 ± 0.8 kcal/mol